Calculated reactions, lowest barriers found (gas phase, no zero-point energy; reactants and products apart; closed-shell steps only; machine-learned potential)

reaction, barrier, reaction energy (kcal/mol)
C=C1NOCSC1(C)Cl -> CC(=N)C(C)(Cl)SC=O | 27.6 ± 0.7 | -48.1 ± 0.7
C=C1NOCSC1(C)Cl -> C=C1NOCSC1=C.Cl | 37.3 ± 0.7 | +14.0 ± 0.6
C=C1NOCSC1(C)Cl -> C=C(N)C(C)(Cl)SC=O | 40.7 ± 2.1 | -43.9 ± 0.7
C=C1NOCSC1(C)Cl -> CC1=NOCSC1(C)Cl | 52.0 ± 0.7 | -15.7 ± 0.6
C=C1NOCSC1(C)Cl -> C=C1[NH+]([O-])CSC1(C)Cl | 74.0 ± 0.6 | +12.2 ± 0.6
C=C[C@H]1[C@H](C)CC[C@@]1(F)S -> C=C[C@@H]1C(=S)CC[C@H]1C.F | 43.9 ± 0.7 | +9.1 ± 0.7
C=C[C@H]1[C@H](C)CC[C@@]1(F)S -> C=CC1=C(S)CCC1C.F | 51.6 ± 0.7 | +5.8 ± 0.7
C=C[C@H]1[C@H](C)CC[C@@]1(F)S -> C[C@@H]1CC[C@@]2(F)SCC[C@@H]12 | 57.9 ± 0.7 | -20.4 ± 0.7
C=C[C@H]1[C@H](C)CC[C@@]1(F)S -> C=CCC(C)CCC(F)=S | 73.9 ± 0.7 | +10.8 ± 0.7
C=C[C@H]1[C@H](C)CC[C@@]1(F)S -> C=C[C@H](C(F)=S)[C@H](C)CC | 77.8 ± 0.7 | +12.7 ± 0.7
CCCC(C)(CF)C(=O)C=O -> CCCC(C)([C]O)CF.[C-]#[O+] | 63.6 ± 0.8 | +55.0 ± 0.8
CCCC(C)(CF)C(=O)C=O -> C[C@]1(CF)CCC[C@]1(O)C=O | 75.6 ± 0.8 | -11.0 ± 0.8
CCCC(C)(CF)C(=O)C=O -> C=C(CF)CCC.O=CC=O | 76.9 ± 0.8 | +30.7 ± 0.8
CC[C@H]1S[C@@H]1P.OCC1CO1 -> CC[C@H]1SO[C@@H](CO)C[C@@H]1P | 92.7 ± 2.2 | -33.0 ± 0.8